Calculated start, saddle point and product (gas phase, electronic energies; ±0.8 kcal/mol)

N[C@@H]1C[C@@H](CSCCCS)O1 → C=CN.O=CCSCCCS (retro-[2+2] cycloaddition)

Start (Å)
N 0.636 3.932 1.514
C 1.256 2.744 1.064
C 1.073 2.399 -0.415
C 0.617 1.023 0.088
C 1.604 -0.096 -0.161
S 1.351 -1.583 0.834
C -0.378 -1.970 0.492
C -0.674 -2.311 -0.960
C -2.156 -2.544 -1.223
S -2.867 -3.987 -0.382
O 0.614 1.488 1.452
H 0.751 4.061 2.508
H -0.353 3.933 1.301
H 2.290 2.741 1.412
H 1.964 2.424 -1.038
H 0.283 2.988 -0.876
H -0.387 0.723 -0.222
H 1.606 -0.340 -1.225
H 2.610 0.236 0.104
H -0.582 -2.830 1.131
H -1.010 -1.150 0.841
H -0.101 -3.193 -1.247
H -0.348 -1.489 -1.604
H -2.320 -2.743 -2.281
H -2.742 -1.662 -0.966
H -2.870 -3.479 0.854

Saddle point (Å), 42 kcal/mol above the start
N 0.837 3.780 1.474
C 1.491 2.931 0.750
C 0.956 2.376 -0.478
C 0.411 0.965 0.130
C 1.592 -0.022 -0.018
S 1.372 -1.577 0.878
C -0.365 -1.933 0.552
C -0.667 -2.306 -0.890
C -2.156 -2.497 -1.150
S -2.902 -3.920 -0.301
O -0.012 1.209 1.363
H 1.140 3.993 2.410
H -0.135 3.941 1.254
H 2.466 2.640 1.117
H 1.710 2.261 -1.255
H 0.101 2.948 -0.834
H -0.373 0.628 -0.584
H 1.782 -0.214 -1.079
H 2.502 0.399 0.418
H -0.596 -2.767 1.215
H -0.946 -1.069 0.884
H -0.125 -3.215 -1.154
H -0.311 -1.512 -1.552
H -2.333 -2.697 -2.206
H -2.715 -1.600 -0.888
H -2.849 -3.423 0.939

Product (Å), 6 kcal/mol from the start
N 2.636 3.234 0.853
C 2.641 2.815 -0.469
C 1.580 2.780 -1.283
C -0.522 1.392 1.373
C 0.496 0.328 1.077
S 0.049 -1.231 1.873
C -1.254 -1.860 0.791
C -0.825 -2.178 -0.632
C -1.951 -2.824 -1.433
S -2.457 -4.465 -0.839
O -0.235 2.498 1.770
H 3.393 2.884 1.410
H 1.740 3.182 1.318
H 3.618 2.548 -0.850
H 1.697 2.492 -2.316
H 0.598 3.075 -0.937
H -1.579 1.105 1.225
H 0.607 0.200 -0.001
H 1.464 0.629 1.473
H -1.570 -2.774 1.294
H -2.107 -1.178 0.795
H 0.042 -2.837 -0.617
H -0.530 -1.260 -1.146
H -1.629 -2.996 -2.459
H -2.830 -2.182 -1.473
H -3.199 -4.055 0.195

Changing bonds at start, saddle and product (Å; atoms numbered as listed): C2–O11 1.46, 2.37, 3.66; C3–C4 1.53, 1.63, 3.66